Loss of fluoromethane, calculated barrier and reaction energy (electronic energies, gas phase; products apart; closed-shell steps only; machine-learned potential, ±0.6 kcal/mol)

barrier, reaction energy in kcal/mol
C=C(C)COC[O+](C)[B-](F)(F)F → C=C(C)COCOB(F)F.CF: 70.1, 21.4
C=NC(C)(F)SC → C=NC(C)=S.CF: 85.3, 21.7
CC[C@@H](C)[C@@H](F)SC → CCC(C)C=S.CF: 86.0, 25.0
CB[C@@H](C)[C@H](C)CF → CB/C(C)=C/C.CF: 89.7, 20.4